Isomers, calculated energies in kJ/mol (electronic energies, gas phase; best shapes found; ±3 kJ/mol)

| isomer | energy |
|---|---|
| CBC(/C=C\S[SiH3])=C/C | 0 |
| CBC(=C/C)/C=C/S[SiH3] | 4 |
| C=C/C(BC)=C\CS[SiH3] | 13 |
| C=CC1(C=C)[BH-](C)[S+]1[SiH3] | 20 |
| CBC1(/C=C\S[SiH3])CC1 | 35 |
| CBC1(/C=C/S[SiH3])CC1 | 38 |
| CBC1=CCC1CS[SiH3] | 42 |
| C/C=C1\B(C)C1CS[SiH3] | 86 |
| BCCC=C=CCS[SiH3] | 111 |

| isomer | energy |
|---|---|
| C/C=C1\C(=O)CCC1Cl | 0 |
| C[C@@]12C=C(Cl)[C@@H](CC1)O2 | 61 |
| C#CC(Cl)CCC(C)=O | 141 |
| C#CC(Cl)CCC(=C)O | 194 |
| CC1CCC(Cl)=C=CO1 | 201 |
| CC1(O)C=C=C(Cl)CC1 | 215 |

| isomer | energy |
|---|---|
| C=C(CC)C(N)(S)C#CO | 0 |
| C=C(CC)C([NH3+])(S)C#C[O-] | 34 |
| CC[C@@]12CC(O)=C1[C@@]2(N)S | 73 |
| C=C(CC)C([NH3+])([S-])C#CO | 82 |

| isomer | energy |
|---|---|
| N#CC(CCl)B(O)O | 0 |
| N#CC(Cl)CB(O)O | 10 |
| N=C1OB(O)CC1Cl | 11 |
| OB(O)CC1N=C1Cl | 183 |

| isomer | energy |
|---|---|
| O=CCC(Cl)CC(=O)O | 0 |
| CC(Cl)CC(=O)OC=O | 9 |
| O=C(O)CC(Cl)/C=C/O | 34 |
| OC1(O)CC(Cl)C=CO1 | 47 |
| OC1=C[C@@H](Cl)C[C@@H](O)O1 | 54 |
| OC1=C[C@@H](Cl)C[C@H](O)O1 | 60 |

| isomer | energy |
|---|---|
| COC(=O)CC#N | 0 |
| [C-]#[N+]CC(=O)OC | 99 |
| COC(=O)C1C=N1 | 167 |
| COC(=O)C1=NC1 | 187 |
| COc1c[nH+][c-]o1 | 209 |
| COC1C=N[C]O1 | 326 |